Lowest calculated barriers found (gas phase, electronic energies; closed-shell steps only; ±0.9 kcal/mol)

**CCC(=O)SCCc1ccccc1**

| product | barrier (kcal/mol) | reaction energy (kcal/mol) | kind |
|---|---|---|---|
| C/C=C(\O)SCCc1ccccc1 | 75 | 20 | [1,3] hydrogen shift |